Calculated relative energies of isomers, kJ/mol (gas phase, electronic energies; best shapes found; from a machine-learned potential, ±3 kJ/mol)

isomer,energy
OCc1cnc[nH]1,0
OCC1=NCN=C1,59
C=C1C=NC(O)N1,59
OCC1C=NC=N1,70
O/C=C1\C=NCN1,106

---

isomer,energy
O=CC1=C(F)CCCO1,0
O/C=C1/OCCC=C1F,27
C=CC/C(F)=C(\O)C=O,29
C=CCC(F)C(=O)C=O,37

---

isomer,energy
CCNC(=C=C=O)NC=O,0
CCNC#CC(=O)NC=O,50
CCNC(=C=C=O)OC=N,94
CCNC#CC(=O)/C=[NH+]/[O-],300
CCNC#CC(=O)C1NO1,357
C[C@@H]1NC1=C=C(O)[C@H]1NO1,452